Computed activation energies (gas phase, electronic energies; relative to separate molecules; closed-shell steps only; machine-learned potential)

O/C=C/[OH+:1][CH2:2][O:3][CH3:4]>>O/C=C/[OH+:1][CH3:4].[CH2:2]=[O:3]
broken O1–C2, O3–C4; formed O1–C4
barrier 57 ± 1 kcal/mol

* * *

Br[C:4](N1PS1)=[O:3].SC1O[CH:2]=N[CH2:1]1>>S[C@H]1O[C@@H:2]([C@:4](Br)(N2PS2)[OH:3])N=[CH:1]1
broken C1–H5; formed C2–C4, H5–O3
barrier 52 ± 1 kcal/mol

O=C(Br)N1S[PH:3]1.SC1CN=[CH:1][O:2]1>>O=C(Br)N1S[P:3]1[O:2]C(S)CN=[CH2:1]
broken C1–O2, P3–H4; formed C1–H4, O2–P3
barrier 54 ± 1 kcal/mol

* * *

CC[C@@H]1[C@@H:1]([SH:2])[N:3]1CC>>CCC([CH:1]=[S:2])[NH:3]CC
broken C1–N3, S2–H4; formed N3–H4
barrier 31 ± 1 kcal/mol

CC[C@@H:1]1[C@@H:2]([SH:3])[N:4]1CC>>CC[CH:1](/[CH:2]=[N:4]/CC)[SH:3]
broken C1–N4, C2–S3; formed C1–S3
barrier 56 ± 2 kcal/mol

CCN1[C@H:1](CC)[C@H:2]1[SH:3]>>CCN([CH2:1]CC)[CH:2]=[S:3]
broken C1–C2, S3–H4; formed C1–H4
barrier 65 ± 1 kcal/mol